Computed activation energies (gas phase, electronic energies; relative to separate molecules; closed-shell steps only; machine-learned potential)

CC1=C(S)OC1S

| product | barrier (kcal/mol) | kind |
|---|---|---|
| C/C(=C\S)C(=O)S | 16 ± 1 | ring opening |
| C/C(C=S)=C(/O)S | 37 ± 1 |  |
| CC(C=S)C(=O)S | 38 ± 1 |  |
| CC(=C=S)C(O)S | 48 ± 1 |  |
| C[C@H]1C(=S)O[C@@H]1S | 49 ± 1 |  |
| CC1=COC1=S.S | 54 ± 1 | loss of hydrogen sulfide |
| C[C@]12S[C@H]1O[C@@H]2S | 63 ± 1 |  |

C=C(O)C(=C)Cl.N=CC(O)F

| product | barrier (kcal/mol) | kind |
|---|---|---|
| OC1=C(Cl)CN[C@H]([C@@H](O)F)C1 | 17 ± 1 | [4+2] cycloaddition |
| OC1=C(Cl)CN[C@H]([C@H](O)F)C1 | 19 ± 1 | [4+2] cycloaddition |
| C/C(O)=C(/Cl)CC(=N)C(O)F | 38 ± 2 | addition |
| C=C(Cl)[C@](C)(O)[C@](O)(F)C=N | 43 ± 2 | addition |
| C=C(O)[C@H](Cl)CO[C@H](F)C=N | 62 ± 1 | addition |

C/C(=C\O)CC=O

| product | barrier (kcal/mol) | kind |
|---|---|---|
| C=C1C[C@H](O)[C@@H]1O | 56 ± 1 |  |
| C/C(=C/C=O)CO | 60 ± 1 |  |
| C[C@H]1C=CO[C@H]1O | 62 ± 1 |  |
| C=C1CCOC1O | 76 ± 1 |  |